Lowest calculated barriers found (electronic energies, gas phase; products apart; from a machine-learned potential, ±2 kJ/mol)

product, reaction energy, barrier (kJ/mol)

**OC1=C(F)COCC1**
C=C(O)C(=C)F.C=O	115	205
OC1=CCOC=C1F.[H][H]	158	314
CCOCC(F)=C=O	116	412
F.OC1=C=COCC1	177	416

**CC1CC=C(O)NC1**
CC1CC=C([O-])[NH2+]C1	86	170
CC(CN)CC=C=O	68	183
CC1CC=C=NC1.O	225	285
C=CCNC(O)C=C	126	333
CC1CCC(O)=NC1	-52	338
C[C-]1CC=C(O)[NH2+]C1	339	350
C=CC(O)N/C=C\C	101	406
C=N/C(O)=C\CCC	83	432